Calculated reactions (gas phase, no zero-point energy; relative to separate molecules; closed-shell steps only; machine-learned potential)

Start: N=CC(=O)C=O.N[C@@H]1O[C@@]1(O)S

| product | barrier (kJ/mol) | kind |
|---|---|---|
| N=C[C@@](O)(C=O)N[C@@H]1O[C@@]1(O)S | 125 ± 4 | addition |
| N=C[C@@](O)(C=O)S[C@]1(O)O[C@H]1N | 146 ± 4 | addition |

* * *

Start: C#N.CC(=O)c1ccc(Cl)cc1

| product | barrier (kJ/mol) | kind |
|---|---|---|
| CC(=O)C1=C[C@@H]2C=N[C@H]1C=C2Cl | 185 ± 4 | [4+2] cycloaddition |
| CC(=O)C1=C=CC(Cl)=CC1C=N | 439 ± 4 | addition |

* * *

Start: CS(=O)(=O)CC=O

| product | barrier (kJ/mol) | kind |
|---|---|---|
| CS(=O)(=O)/C=C\O | 220 ± 2 | [1,3] hydrogen shift |
| C=S(C)(=O)OC=O | 230 ± 2 | [1,3] shift of a group |
| CS(=O)(O)=CC=O | 234 ± 2 | [1,3] hydrogen shift |
| C=S1(=O)CC(O)O1 | 260 ± 2 |  |
| C=S(=O)(O)CC=O | 269 ± 2 | [1,3] hydrogen shift |
| CS(=O)(=O)/C=C/O | 271 ± 2 | [1,3] hydrogen shift |

* * *

Start: COC(=O)CCC(=O)O

| product | barrier (kJ/mol) | kind |
|---|---|---|
| COC1(O)CCC(=O)O1 | 191 ± 2 |  |
| CO.O=C1CCC(=O)O1 | 215 ± 2 | loss of methanol |
| COC1(O)CC=C(O)O1 | 230 ± 2 |  |
| COC1=CCC(O)(O)O1 | 246 ± 2 |  |
| COC(=O)C1CC1(O)O | 311 ± 2 |  |
| CO/C(O)=C\CC(=O)O | 315 ± 2 | [1,3] hydrogen shift |
| CCC(=O)OC.O=C=O | 320 ± 2 | loss of carbon dioxide |
| COC(=O)CC=C(O)O | 320 ± 2 | [1,3] hydrogen shift |
| CO/C(O)=C/CC(=O)O | 327 ± 2 | [1,3] hydrogen shift |
| COC(=O)CC=C=O.O | 334 ± 2 | loss of water |
| CCC(=O)OC(=O)OC | 422 ± 2 |  |
| C=O.O=C(O)CC[C]O | 458 ± 2 | loss of formaldehyde |

* * *

Start: CSC(=O)C(C)C

| product | barrier (kJ/mol) | kind |
|---|---|---|
| COC(=S)C(C)C | 268 ± 2 | [1,3] shift of a group |
| CSC(O)=C(C)C | 309 ± 2 | [1,3] hydrogen shift |
| CSC(C)C(C)=O | 362 ± 2 |  |
| CS[C@@]1(O)C[C@@H]1C | 369 ± 2 |  |
| C=S.CC(C)C=O | 509 ± 2 |  |

* * *

Start: CC(=O)O/C=C/CC(=O)O

| product | barrier (kJ/mol) | kind |
|---|---|---|
| C=CCOC(C)=O.O=C=O | 205 ± 2 | loss of carbon dioxide |
| C#CCC(=O)O.CC(=O)O | 251 ± 2 | loss of acetic acid |
| C/C=C/OC(C)=O.O=C=O | 316 ± 2 | loss of carbon dioxide |
| CC(=O)O/C=C/C=C(O)O | 316 ± 2 | [1,3] hydrogen shift |
| CC(=O)O/C=C/C=C=O.O | 319 ± 2 | loss of water |
| C=C=O.O=C(O)C/C=C/O | 323 ± 2 | loss of ketene |